Computed barriers for different R in [R]C(C)=O with silane (addition) (gas phase, no zero-point energy; relative to separate molecules; lowest routes found)

R = 2-furyl: CC(=O)c1ccco1.[SiH4] → CC(O[SiH3])c1ccco1

| R | barrier (kJ/mol) | reaction energy (kJ/mol) |
|---|---|---|
| H | 148 ± 1 | -170 ± 1 |
| methoxycarbonyl | 150 ± 2 | -175 ± 2 |
| allyl | 152 ± 2 | -158 ± 2 |
| 4-pyridyl | 155 ± 3 | -154 ± 3 |
| 4-methylphenyl | 156 ± 3 | -147 ± 3 |
| 4-chlorophenyl | 156 ± 3 | -148 ± 3 |
| 2-furyl | 156 ± 3 | -147 ± 3 |
| oxiranyl | 158 ± 2 | -159 ± 2 |